Calculated relative energies of isomers, kcal/mol (gas phase, no zero-point energy; best shapes found; from a machine-learned potential, ±0.6 kcal/mol)

S[C@]12CS[C@H](C1)S[SiH2]2  0.0
S[SiH2]C1(S)C=CSC1  10.1
CC1SCC(=S)[SiH2]S1  13.4
CSC1CC(=S)[SiH2]S1  13.7
SCC1(S)C=CS[SiH2]1  14.4
[SiH3]SC1CC(=S)CS1  20.4
[SH2+][C@]12CS[C@H](C1)S[SiH-]2  72.1

---

C=C1COC(=C)/C1=C/O  0.0
C=C1CC(OC)=C1C=O  16.4
C=C=C(C=O)C(=C)OC  22.6
C#C/C(=C\O)C(=C)OC  26.5

---

CS(=O)(=O)C1CCC1  0.0
CS1(=O)=CCCCO1  37.2
C=S(=O)(O)C1CCC1  46.1
CS(=O)(O)=C1CCC1  53.7
CS1(=O)(O)C2CC1C2  75.7

---

PCC1CCC=C1S  0.0
CCC1S/C1=C/CP  20.2
CCC(S)/C=C1\CP1  23.0
CC(S)CC#CCP  27.0
C=C=C(P)C(S)CC  28.2
CCC(S)C#CCP  30.2